Loss of methanol: 10 computed examples (gas phase, electronic energies; products apart; closed-shell steps only; machine-learned potential)

(barrier, reaction energy; kJ/mol)
CCCB(C)CO | C/B=C/CC.CO | 265 ± 2 | +192 ± 2
COCCCSC | C=CCSC.CO | 296 ± 2 | +66 ± 2
C=CCCCC(=O)OC | C=CCCC=C=O.CO | 324 ± 2 | +179 ± 2
CNC(C)(OC)P(C)CO | C=C(NC)P(C)CO.CO | 211 ± 3 | +45 ± 3
OCCCCF | C=CCF.CO | 375 ± 2 | +118 ± 2
COC(C)(C(C)=N)C(C)C | CC(=N)C(C)=C(C)C.CO | 313 ± 3 | +67 ± 3
CO[C@H](C)[C@H](O)C(C)C | C=CC(O)C(C)C.CO | 280 ± 2 | +81 ± 2
COC1(O)CC=C(F)O1 | CO.O=C1CC=C(F)O1 | 174 ± 3 | +25 ± 3
CO[C@H](CSC)[C@@H](S)Cl | CO.CS/C=C\C(S)Cl | 322 ± 3 | +65 ± 3
CCCOC | C=CC.CO | 304 ± 1 | +69 ± 1